Calculated relative energies of isomers, kcal/mol (gas phase, electronic energies; best shapes found)

| isomer | energy |
|---|---|
| CC1CC(=O)CN1S | 0.0 |
| CC(=O)C/C(C)=N/S | 0.7 ± 0.6 |
| C=C(O)C/C(C)=N/S | 11.3 ± 0.6 |
| CC1=[N+]([S-])C(C)(O)C1 | 12.8 ± 0.6 |
| C=C(O)C/C(C)=[NH+]/[S-] | 15.9 ± 0.6 |

| isomer | energy |
|---|---|
| C=C1NN(C)S1 | 0.0 |
| C=C([S-])/[NH+]=N\C | 4.7 ± 0.5 |
| C=C([NH-])/[S+]=N\C | 15.6 ± 2.0 |
| C=C=[NH+]N(C)[S-] | 34.2 ± 0.5 |

| isomer | energy |
|---|---|
| CN(C)/C=C/C(O)S(C)=O | 0.0 |
| CN(C)C1CC1(O)S(C)=O | 11.9 ± 0.7 |
| [CH2-][S+]1OC(N(C)C)CC1O | 20.3 ± 0.7 |

| isomer | energy |
|---|---|
| CCC(C)/C=C(/S)C=O | 0.0 |
| C/C=C/C(S)=C\OCC | 13.0 ± 0.6 |
| C/C=C/[C@H]1S[C@H]1OCC | 13.5 ± 0.6 |
| CC/C=C1\SC1OCC | 21.4 ± 0.7 |

| isomer | energy |
|---|---|
| C/C=C1/OC[SiH2]O1 | 0.0 |
| CC1[SiH2]COC1=O | 0.1 ± 0.5 |
| CC1=C(O)OC[SiH2]1 | 13.7 ± 0.5 |
| CC(=C=O)[SiH2]CO | 21.1 ± 0.5 |
| CC(C=O)[SiH2]C=O | 22.6 ± 0.5 |
| C/C=[SiH]/COC=O | 37.6 ± 0.5 |

| isomer | energy |
|---|---|
| C[C@H]1CC[C@@H](Cl)CN1 | 0.0 |
| C/C=N/CC(Cl)CC | 13.4 ± 0.6 |
| C/C=C\CC(Cl)CN | 17.4 ± 0.6 |
| C=CCCC(Cl)CN | 18.4 ± 0.6 |
| C=NC(C)CCCCl | 19.8 ± 0.6 |
| CC1CC[C-](Cl)C[NH2+]1 | 66.8 ± 0.6 |